Calculated reactions, lowest barriers found (gas phase, electronic energies; reactants and products apart; machine-learned potential)

CC1(C)C(O)=C1CCP
* CC(C)=C([C]O)CCP, reaction energy 33 ± 3 kJ/mol, barrier 117 ± 3 kJ/mol  (ring opening)
* CC(C)C(=C=O)CCP, reaction energy -154 ± 3 kJ/mol, barrier 244 ± 3 kJ/mol
* CC(C)C(O)=C=CCP, reaction energy -79 ± 3 kJ/mol, barrier 263 ± 9 kJ/mol
* CC1(C)C(=O)C1CCP, reaction energy -83 ± 3 kJ/mol, barrier 274 ± 3 kJ/mol
* CC(C)=C=C(O)CCP, reaction energy -88 ± 3 kJ/mol, barrier 275 ± 9 kJ/mol
* C.CC1=C(CCP)C1=O, reaction energy -13 ± 3 kJ/mol, barrier 317 ± 3 kJ/mol  (loss of methane)

C[C@H]1COON(O)[C@@H]1O
* C[C@@H](C[O-])[C@@H](O)[N+](=O)O, reaction energy 43 ± 9 kJ/mol, barrier 52 ± 9 kJ/mol  (ring opening)
* C[C@@H](COO)[C@@H](O)N=O, reaction energy -10 ± 3 kJ/mol, barrier 224 ± 3 kJ/mol

C=CNS.N/C=C\Cl
* C=CN(S)C(N)CCl, reaction energy -67 ± 2 kJ/mol, barrier 173 ± 2 kJ/mol  (addition)
* C/C=[NH+]/[S-].N/C=C\Cl, reaction energy -2 ± 2 kJ/mol, barrier 188 ± 3 kJ/mol

C[C@H]1C[C@@H]2NO[C@]12C
* CC(=O)C(C)CC=N, reaction energy -276 ± 2 kJ/mol, barrier 136 ± 9 kJ/mol
* CC1=C(C)C(NO)C1, reaction energy -40 ± 2 kJ/mol, barrier 257 ± 2 kJ/mol

CN1CC(C)(N=S)C1
* C=[N+](C)C/C(C)=N/[S-], reaction energy 65 ± 9 kJ/mol, barrier 144 ± 9 kJ/mol  (ring opening)

COCC1C[S+]1C(C)(C)C
* COCC1C[S+]1CC(C)C, reaction energy 13 ± 3 kJ/mol, barrier 195 ± 3 kJ/mol
* COC/C(C)=[S+]\C(C)(C)C, reaction energy 4 ± 3 kJ/mol, barrier 228 ± 3 kJ/mol
* COC/C=[S+]/CC(C)(C)C, reaction energy 21 ± 3 kJ/mol, barrier 238 ± 3 kJ/mol

N=NC1(N)CN1.S=CC1CC=N1
* NN(S/C=C1\CC=N1)C1(N)CN1, reaction energy -38 ± 4 kJ/mol, barrier 114 ± 4 kJ/mol  (addition)

BOC(OC)C(=O)O
* BOC.O=CC(=O)O, reaction energy 49 ± 2 kJ/mol, barrier 129 ± 2 kJ/mol
* CO[C@H]1OBO[C@H]1O, reaction energy -155 ± 2 kJ/mol, barrier 135 ± 2 kJ/mol
* COC(C=O)OBO, reaction energy -118 ± 2 kJ/mol, barrier 156 ± 2 kJ/mol
* O=C(O)C1OBCO1.[H][H], reaction energy 32 ± 2 kJ/mol, barrier 201 ± 2 kJ/mol  (loss of hydrogen)
* BOC=C(O)O.C=O, reaction energy 152 ± 2 kJ/mol, barrier 297 ± 2 kJ/mol  (loss of formaldehyde)
* BOC(OC)=C(O)O, reaction energy 112 ± 2 kJ/mol, barrier 348 ± 2 kJ/mol  ([1,3] hydrogen shift)